Isomers by computed energy, kcal/mol (gas phase, electronic energies; best shapes found; from a machine-learned potential, ±0.6 kcal/mol)

C[C@@H]1C[C@@](C)(O)CC[C@@H]1F < CC[C@@H]1[C@@H](F)CC[C@]1(C)O < CCCC(F)CCC(C)=O < CC[C@H](F)[C@@H](CC)C(C)=O
0, 8, 10, 12

---

C/N=C(\F)C(=S)CO < C=N/C(F)=C(/S)CO < CNC1(F)OCC1=S < C/N=C(\F)C1(S)CO1 < CN[C@@]1(F)S[C@]12CO2
0, 7, 12, 16, 29